Computed reactant, transition state and product (gas phase, electronic energies; ±0.7 kcal/mol)

C=C1C(F)NCSN1C → C/N=C(\C)C(F)NC=S

Start (Å)
C -0.3 1.7 -0.9
C -0.1 0.4 -0.7
C 1.2 -0.3 -1.1
F 1.9 0.6 -1.9
N 2.0 -0.7 0.0
C 1.2 -0.9 1.2
S -0.4 -1.7 0.9
N -1.0 -0.5 -0.1
C -2.2 0.1 0.5
H -1.2 2.2 -0.6
H 0.4 2.3 -1.4
H 0.9 -1.1 -1.8
H 2.5 -1.5 -0.2
H 1.0 0.1 1.7
H 1.8 -1.5 1.9
H -2.8 0.6 -0.3
H -1.9 0.9 1.3
H -2.8 -0.6 1.0

Saddle point (Å), 51 kcal/mol above the start
C 0.1 1.5 -0.0
C -0.2 0.3 -0.7
C 1.1 -0.4 -1.2
F 1.8 0.4 -2.1
N 1.9 -0.7 -0.1
C 1.2 -0.6 1.2
S -0.1 -1.7 1.4
N -1.2 -0.5 -0.6
C -2.4 0.1 -0.0
H -0.7 2.0 0.5
H 1.0 2.0 -0.3
H 0.8 -1.3 -1.8
H 2.3 -1.6 -0.2
H 0.7 0.5 1.1
H 1.8 -0.4 2.1
H -3.0 0.7 -0.8
H -2.2 0.7 0.9
H -3.0 -0.8 0.3

Product (Å), -14 kcal/mol from the start
C 0.1 1.4 0.4
C -0.3 0.2 -0.4
C 0.9 -0.7 -0.8
F 1.6 -0.1 -1.9
N 1.9 -0.9 0.2
C 1.7 -1.5 1.3
S 0.4 -2.2 1.8
N -1.4 -0.2 -0.9
C -2.6 0.6 -0.7
H -0.7 2.1 0.4
H 1.0 1.9 -0.0
H 0.5 -1.7 -1.1
H 2.8 -0.5 -0.0
H 0.3 1.1 1.4
H 2.6 -1.6 1.9
H -2.9 1.0 -1.7
H -2.5 1.4 0.0
H -3.4 -0.1 -0.4

Bond lengths, start to saddle to product (Å; atoms in order): C6-H14 1.09, 1.25, 2.97; S7-N8 1.72, 2.67, 3.85; C1-H14 3.33, 1.54, 1.09


NN1CCCC1(S)C#CF → C#CF.NN1CCCC1=S

Start (Å)
N -2.2 0.2 0.3
N -0.8 0.7 0.2
C -0.4 1.0 -1.1
C 1.1 1.2 -1.0
C 1.5 0.6 0.4
C 0.2 -0.2 0.8
S 0.1 -0.3 2.6
C 0.2 -1.5 0.2
C 0.1 -2.6 -0.3
F 0.0 -3.8 -0.9
H -2.5 0.3 1.2
H -2.2 -0.8 0.0
H -0.7 0.1 -1.8
H -1.0 1.8 -1.5
H 1.6 0.6 -1.8
H 1.4 2.2 -1.1
H 1.6 1.4 1.1
H 2.3 -0.0 0.4
H -0.7 -1.3 2.7

Saddle point (Å), 49 kcal/mol above the start
N -2.1 0.3 0.3
N -0.8 0.7 0.2
C -0.4 1.0 -1.2
C 1.1 1.4 -1.0
C 1.5 0.6 0.3
C 0.2 0.3 0.9
S 0.0 -0.2 2.6
C -0.5 -2.0 0.1
C -0.1 -3.1 -0.3
F 0.3 -4.3 -0.6
H -2.3 0.5 1.3
H -2.0 -0.7 0.2
H -0.5 0.1 -1.7
H -1.0 1.8 -1.6
H 1.7 1.0 -1.8
H 1.2 2.4 -0.9
H 2.2 1.2 1.0
H 2.0 -0.4 0.1
H -0.8 -1.2 2.3

Product (Å), -6 kcal/mol from the start
N -2.0 0.6 0.5
N -0.6 0.6 0.2
C -0.2 0.8 -1.1
C 1.3 1.3 -0.9
C 1.7 0.7 0.4
C 0.3 0.6 1.2
S 0.1 0.3 2.8
C -0.7 -2.5 0.5
C -1.0 -3.1 -0.5
F -1.3 -3.7 -1.6
H -2.0 0.7 1.5
H -2.3 -0.4 0.4
H -0.3 -0.1 -1.7
H -0.8 1.6 -1.6
H 1.9 0.9 -1.7
H 1.4 2.3 -0.9
H 2.3 1.3 1.0
H 2.1 -0.3 0.4
H -0.4 -2.0 1.4

Bond lengths, start to saddle to product (Å; atoms in order): C6-C8 1.47, 2.55, 3.32; S7-H19 1.34, 1.35, 2.74; C8-H19 2.62, 2.35, 1.07


CC(=O)CC1=NCCO1 → CC(=O)/C=C1\NCCO1 ([1,3] hydrogen shift)

Start (Å)
O -1.0 -1.1 0.3
C 0.3 -0.6 0.3
N 1.0 -0.7 1.4
C 0.1 -1.3 2.4
C -1.3 -1.4 1.7
C 0.8 0.1 -0.9
C 0.1 1.4 -1.1
C 0.4 2.1 -2.5
O -0.6 1.9 -0.3
H 0.5 -2.3 2.6
H 0.0 -0.8 3.3
H -1.7 -2.4 1.7
H -2.0 -0.7 2.0
H 1.9 0.2 -0.9
H 0.6 -0.6 -1.8
H -0.0 3.1 -2.5
H 1.5 2.1 -2.7
H -0.1 1.5 -3.3

Saddle point (Å), 62 kcal/mol above the start
O -1.2 -1.2 0.2
C -0.1 -0.7 0.0
N 0.8 -0.7 1.1
C 0.1 -1.2 2.2
C -1.3 -1.5 1.7
C 0.6 0.0 -1.1
C 0.1 1.4 -1.2
C 0.6 2.1 -2.4
O -0.5 1.9 -0.3
H 0.6 -2.1 2.6
H 0.1 -0.5 3.1
H -1.6 -2.5 1.8
H -2.1 -0.8 2.1
H 1.5 -0.1 0.3
H 0.8 -0.6 -2.0
H 0.3 3.2 -2.4
H 1.7 2.0 -2.5
H 0.2 1.7 -3.3

Product (Å), -3 kcal/mol from the start
O -1.2 -1.5 0.1
C -0.4 -0.4 0.0
N -0.1 0.0 1.3
C -0.4 -1.0 2.2
C -1.4 -1.8 1.5
C -0.0 0.2 -1.2
C 0.9 1.3 -1.2
C 1.3 1.9 -2.5
O 1.4 1.8 -0.1
H 0.5 -1.7 2.4
H -0.7 -0.6 3.2
H -1.4 -2.8 1.6
H -2.4 -1.4 1.7
H 0.7 0.7 1.3
H -0.4 -0.2 -2.1
H 1.0 2.9 -2.5
H 2.4 1.9 -2.6
H 0.9 1.3 -3.3

Changing bonds at start, saddle and product (Å; atoms numbered as listed): C6-H14 1.09, 1.62, 2.61; N3-H14 2.60, 1.25, 1.02